Loss of bromide, calculated (electronic energies, gas phase; relative to separate molecules; products in contact; closed-shell steps only; ±3 kJ/mol)

reaction energy in kJ/mol
[O-]CCCC(Cl)Br | OCC/C=C/Cl.[Br-] | -193
CNCOC=N.O=C(Br)OCO | C[NH2+]COC=N.O=C1OCO1.[Br-] | -17
CC(Br)N1C=NCC1 | C=C[NH+]1C=NCC1.[Br-] | 179
CCCC(Br)N(CC)SC | CC/C=C\[NH+](CC)SC.[Br-] | 131